Calculated start, saddle point and product (gas phase, electronic energies; ±0.6 kcal/mol)

SCN1CC=C=C(Br)O1 → C#CC(=O)Br.C=NCS (retro-[4+2] cycloaddition)

15
reactant, positions in Å
S 0.37 1.72 -1.64
C 0.81 -0.04 -1.50
N 0.26 -0.84 -0.42
C 0.64 -0.48 0.95
C -0.19 0.70 1.41
C -1.48 0.47 1.23
C -1.91 -0.51 0.43
Br -3.48 -1.52 0.61
O -1.18 -0.88 -0.65
H 1.24 2.17 -0.73
H 0.46 -0.49 -2.43
H 1.89 -0.15 -1.44
H 1.71 -0.29 0.92
H 0.46 -1.35 1.58
H 0.25 1.67 1.62

15
transition state, 6.8 kcal/mol above the reactant
S 0.87 1.67 -1.45
C 0.92 -0.16 -1.46
N 0.37 -0.90 -0.35
C 0.56 -0.33 0.95
C -0.47 0.79 1.34
C -1.72 0.46 1.11
C -2.10 -0.54 0.26
Br -3.49 -1.75 0.71
O -1.43 -0.75 -0.79
H 2.03 1.86 -0.82
H 0.37 -0.47 -2.35
H 1.95 -0.47 -1.57
H 1.54 0.14 0.97
H 0.51 -1.13 1.69
H -0.09 1.73 1.71

15
product, -40.9 kcal/mol relative to the reactant
S 1.38 1.73 -0.72
C 1.12 -0.03 -1.11
N 1.29 -1.03 -0.09
C 1.67 -0.71 1.08
C -1.59 1.18 1.10
C -2.08 0.30 0.43
C -2.63 -0.73 -0.40
Br -4.14 -1.60 0.42
O -2.25 -1.03 -1.48
H 2.72 1.70 -0.73
H 0.09 -0.09 -1.46
H 1.76 -0.30 -1.95
H 1.87 0.32 1.38
H 1.78 -1.50 1.81
H -1.15 1.95 1.68

Changing bonds at start, saddle and product (Å; atoms numbered as listed): N3-O9 1.46, 1.86, 3.80; C4-C5 1.52, 1.57, 3.77